Computed reactions, easiest found (gas phase, electronic energies; reactants and products apart; closed-shell steps only)

reaction, reaction energy, barrier (kcal/mol)
COC/C=N/CC(C)=O>>C=C(C)O.COCC#N  10.1 ± 0.6  55.3 ± 0.6
COC/C=N/CC(C)=O>>C=CNCC(C)=O.C=O  8.5 ± 0.6  56.1 ± 0.6
COC/C=N/CC(C)=O>>COC[C@H]1N=C[C@@H](C)O1  -3.2 ± 0.6  56.8 ± 0.6
COC/C=N/CC(C)=O>>CO/C=C/NCC(C)=O  3.0 ± 0.6  68.2 ± 0.6
COC/C=N/CC(C)=O>>C=C=O.C=NCCOC  29.5 ± 0.6  72.6 ± 0.6
COC/C=N/CC(C)=O>>C=C/N=C/C(C)=O.CO  11.0 ± 0.6  82.3 ± 0.6
FC/N=C\c1ccc(C(F)(F)F)cc1>>F/C=N/C=C1/C=CC(C(F)(F)F)=CC1  17.4 ± 1.0  45.2 ± 1.0
FC/N=C\c1ccc(C(F)(F)F)cc1>>C=N/C=C1/C=CC(C(F)(F)F)=CC1F  27.0 ± 1.0  52.3 ± 1.0
FC/N=C\c1ccc(C(F)(F)F)cc1>>F/C=[NH+]/[CH-]c1ccc(C(F)(F)F)cc1  30.7 ± 1.0  74.2 ± 1.0
FC/N=C\c1ccc(C(F)(F)F)cc1>>F/C=N/C=C1\C=CC(C(F)(F)F)=CC1  19.1 ± 1.0  74.3 ± 2.2
C/N=C/N.C=CC(=C)OC>>COC1=CCN(C)C(N)C1  -24.1 ± 0.7  28.4 ± 0.7
C/N=C/N.C=CC(=C)OC>>C=C(OC)C(C)N(C)C=N  -17.9 ± 0.7  36.9 ± 0.7
C/N=C/N.C=CC(=C)OC>>C/N=C(/N)C/C=C(\C)OC  -23.4 ± 0.7  48.3 ± 0.7
C/N=C/N.C=CC(=C)OC>>C=CC(CN(C)C=N)OC  -11.1 ± 0.7  55.0 ± 0.7
C=NCC(=C)C.F>>C=C(C)CNCF  -15.2 ± 0.5  27.4 ± 0.5
C=NCC(=C)C.F>>C=NCC(C)(C)F  -18.5 ± 0.5  39.4 ± 0.5
C=NCC(=C)C.F>>C=NCC(C)CF  -12.1 ± 0.5  52.0 ± 0.5